Easiest reactions found, calculated (electronic energies, gas phase; relative to separate molecules)

# C=C(P)C=O.ONC#CCl
→ C=C(P)C(O)C(Cl)=C=NO: barrier 13.8 ± 0.7 kcal/mol; reaction energy -34.0 ± 0.7 kcal/mol
→ C=C(P)C(O)OC(Cl)=C=N: barrier 30.9 ± 0.8 kcal/mol; reaction energy -59.2 ± 0.7 kcal/mol
→ C=C(P)C(O)ONC#CCl: barrier 35.4 ± 0.7 kcal/mol; reaction energy -11.1 ± 0.7 kcal/mol
→ C=C(P)C(O)N(O)C#CCl: barrier 36.2 ± 0.7 kcal/mol; reaction energy -12.2 ± 0.7 kcal/mol
# N=c1c#cc(=O)o[pH]1
→ N=C=C=C1POC1=O: barrier 38.1 ± 2.1 kcal/mol; reaction energy -12.7 ± 0.6 kcal/mol
→ O=C1C#CC2NP2O1: barrier 54.9 ± 2.1 kcal/mol; reaction energy -6.0 ± 0.6 kcal/mol
→ C#CC(=O)OPC#N: barrier 82.1 ± 2.1 kcal/mol; reaction energy -26.5 ± 0.6 kcal/mol